Calculated barriers (gas phase, electronic energies; relative to separate molecules; closed-shell steps only; machine-learned potential)

From C[C@]1(Cl)[C@@H](Cl)N1S
  CC(Cl)/C(Cl)=N/S   barrier 52.7 ± 0.5 kcal/mol

From CC1(Cl)CCSCO1
  CC1=CCSCO1.Cl   barrier 34.7 ± 0.6 kcal/mol
  C=C1CCSCO1.Cl   barrier 36.6 ± 0.6 kcal/mol
  C=CC(C)(Cl)OCS   barrier 76.8 ± 2.1 kcal/mol
  C=C(Cl)CCSCO   barrier 77.1 ± 0.6 kcal/mol
  C/C(Cl)=C/CSCO   barrier 81.9 ± 0.6 kcal/mol

From CC1CONCN1
  CC1C[NH+]([O-])CN1   barrier 58.7 ± 2.1 kcal/mol
  C=NOCC(C)N   barrier 59.0 ± 0.5 kcal/mol
  CC(CO)NC=N   barrier 73.2 ± 0.5 kcal/mol
  C=CCONCN   barrier 78.2 ± 0.5 kcal/mol
  C=C(C)NCNO   barrier 84.0 ± 0.5 kcal/mol

From C[C@H]1NN[C@@]1(C)S
  C[C@H]1N[NH2+][C@@]1(C)[S-]   barrier 33.3 ± 0.5 kcal/mol
  CC1=NNC1C.S   barrier 43.8 ± 0.5 kcal/mol
  CC(=[SH+])C(C)N[NH-]   barrier 49.7 ± 2.1 kcal/mol
  CCNNC(C)=S   barrier 65.0 ± 0.5 kcal/mol
  CC(=S)C(C)NN   barrier 69.0 ± 0.6 kcal/mol

From C=C(C)CC(C)OCC
  C=CCC(=C)C.CCO   barrier 71.0 ± 0.4 kcal/mol
  C.C#CCC(C)OCC   barrier 118.8 ± 0.4 kcal/mol

From CON(C)C1(Cl)CC1
  C=O.CNC1(Cl)CC1   barrier 53.7 ± 2.1 kcal/mol
  COC1(N(C)Cl)CC1   barrier 64.7 ± 0.6 kcal/mol
  C=CC(Cl)N(C)OC   barrier 74.2 ± 0.6 kcal/mol
  CO[NH+](C)C1(Cl)[CH-]C1   barrier 74.7 ± 0.6 kcal/mol

From N=NO/N=C(\Cl)CCO
  C=C(Cl)NON=N.C=O   barrier 44.8 ± 0.6 kcal/mol
  C=C/C(Cl)=N/ON=N.O   barrier 64.9 ± 0.7 kcal/mol
  N=NONC1(Cl)CCO1   barrier 65.8 ± 0.6 kcal/mol

From N=NC1(F)NS1.NCCCBS
  CCCN.FC1(/N=N\BS)NS1   barrier 52.4 ± 0.8 kcal/mol